Dissociation: 6 computed examples (electronic energies, gas phase; products in contact; from a machine-learned potential)

barrier, reaction energy in kJ/mol
[O+]#CCc1ccc(Cl)cc1 | [C-]#[O+].[CH2+]c1ccc(Cl)cc1 | 64 ± 3 | 33 ± 3
[O+]#CCS | C=[SH+].[C-]#[O+] | 65 ± 1 | 42 ± 1
C=C(F)/C=C/C(C)(N)Br | C=C(F)/C=C/C(C)=[NH2+].[Br-] | 74 ± 3 | 21 ± 3
COON(CN)/C(O)=C/N | CO[O-].NC/N=C(\O)C=[NH2+] | 100 ± 9 | 77 ± 9
CNC(N)=C=C(Cl)N=O | CNC(N)=C=C=[N+]=O.[Cl-] | 135 ± 9 | 28 ± 3
[O+]#CCB(O)O | C=C=O.OB=[OH+] | 190 ± 2 | 168 ± 2